Isomers by computed energy, kJ/mol (electronic energies, gas phase; best shapes found; from a machine-learned potential)

CC(=O)CCC(O)C(=O)O < CC1=CCC(O)C(O)(O)O1 < CC(=O)CCC(O)=C(O)O
0, 55 ± 2, 89 ± 2

CCC1NCOC1=O < C=NC(CC)C(=O)O < C/C=C/C(=O)OCN < CCC1=C(O)OCN1 < CCC(=C=O)NCO
0, 25 ± 2, 26 ± 2, 111 ± 2, 146 ± 2

CC(=O)CCC(=O)O < O=CCCCC(=O)O < O=C1CCC(CO)O1 < O=C(O)C/C=C/CO < O=C(O)[C@H]1C[C@@H]1CO < O=C(O)CCC1CO1
0, 31 ± 1, 42 ± 1, 88 ± 1, 97 ± 1, 124 ± 1

Oc1occc1CC1CCC1 < C#CC(CC1CCC1)C(=O)O < OC1OC=C=C1CC1CCC1
0, 49 ± 2, 284 ± 2

CC(C)C(CB(O)O)C(=O)O < CC(C)C1CB(O)OC1(O)O < CC(C)[C@H]1[C@H](B(O)O)C1(O)O
0, 40 ± 3, 144 ± 3

C=C1[C@H](C)OC[C@@H](C)[C@@H]1C < C/C=C(\C)[C@@H](C)[C@H](C)C=O < C/C=C(/C)[C@@H](C)[C@H](C)C=O < C[C@H]1[C@H](C)CO[C@H]2C[C@]12C
0, 11 ± 2, 13 ± 2, 199 ± 2

C=CC/C(=N/O)C(C)C < CC(C)[C@]12C[C@H]1CN2O < CC(C)C12CC1C[NH+]2[O-]
0, 108 ± 3, 180 ± 3

CCOCB1NC=CO1 < CCOB(C)OC=C=N < CCOCB1OC1C=N < CCOCBOC=C=N < CCOCBOC1C=N1 < CCOCBOC#CN
0, 63 ± 3, 259 ± 3, 291 ± 3, 324 ± 3, 359 ± 3

CC(=O)OC(CF)C(=O)O < C[C@]1(O)OC(=O)[C@H](CF)O1 < CC(=O)OC(CF)=C(O)O < C=C(O)OC(CF)C(=O)O < C=C1OC(CF)C(O)(O)O1 < CC1(O)OC(O)=C(CF)O1
0, 33 ± 3, 92 ± 3, 115 ± 3, 125 ± 3, 140 ± 3

CCC(=O)O[SiH3] < OC1CC[SiH2]O1 < O=CCC[SiH2]O < O=C(O)CC[SiH3] < OC1(O[SiH3])CC1 < OC(O)=CC[SiH3] < OC1(O)CC1[SiH3]
0, 14 ± 2, 30 ± 2, 94 ± 2, 160 ± 2, 199 ± 2, 241 ± 2